Easiest reactions found, calculated (electronic energies, gas phase; reactants and products apart; closed-shell steps only; from a machine-learned potential)

reaction, reaction energy, barrier (kcal/mol)
CC(O)(O)C(F)Cl -> CC(=O)C(F)Cl.O | 11 ± 1 | 47 ± 1
CC(O)(O)C(F)Cl -> CC(F)C(=O)O.Cl | -5 ± 1 | 66 ± 1
CC(O)(O)C(F)Cl -> C[C@@]1(O)O[C@@H]1Cl.F | 24 ± 1 | 66 ± 1
CC(O)(O)C(F)Cl -> C=C(O)C(F)Cl.O | 21 ± 1 | 70 ± 1
CC(O)(O)C(F)Cl -> C/C(O)=C(\F)Cl.O | 22 ± 1 | 80 ± 1
CC(O)(O)C(F)Cl -> C.O=C(O)C(F)Cl | 5 ± 1 | 85 ± 1
C/C(O)=C\N.CC(O)(F)ON -> CC(=O)CN.CC(=O)F.NO | -1 ± 1 | 40 ± 1
C/C(O)=C\N.CC(O)(F)ON -> C[C@@H](O)[C@@H](N)NO[C@@](C)(O)F | -24 ± 1 | 46 ± 1
C[C@@H](O)[C@@H](P)C(=N)CCCl -> C[C@@H](O)[C@H]1P[C@]1(N)CCCl | 4 ± 1 | 48 ± 2
C[C@@H](O)[C@@H](P)C(=N)CCCl -> C=CC(=N)[C@H](P)[C@@H](C)O.Cl | 22 ± 1 | 61 ± 1
C[C@@H](O)[C@@H](P)C(=N)CCCl -> CC(O)/C(P)=C(/N)CCCl | 4 ± 1 | 66 ± 1
C[C@@H](O)[C@@H](P)C(=N)CCCl -> C=CC(P)C(=N)CCCl.O | 18 ± 1 | 73 ± 1
C[C@@H](O)[C@@H](P)C(=N)CCCl -> CC=O.N=C(CP)CCCl | 16 ± 1 | 91 ± 1
C[C@@H](O)[C@@H](P)C(=N)CCCl -> C.N=C(CCCl)C(P)C=O | 14 ± 1 | 93 ± 1
C[C@@H](O)[C@@H](P)C(=N)CCCl -> CC(O)CP.N#CCCCl | 10 ± 1 | 105 ± 1
CC(C[SiH3])(CC=O)ON -> CC1(ON)CCO[SiH2]C1 | -40 ± 1 | 41 ± 1
CC(C[SiH3])(CC=O)ON -> C[C@@]1(C[SiH3])C[C@H](O)NO1 | -9 ± 1 | 56 ± 1
CC(C[SiH3])(CC=O)ON -> C[C@@]1(C[SiH3])C[C@@H](O)NO1 | -9 ± 1 | 57 ± 1
CN/C(C)=C(\C)C(F)=C=N -> C=C(NC)/C(C)=C(/F)C=N | -16 ± 1 | 28 ± 1
CN/C(C)=C(\C)C(F)=C=N -> C=C(NC)/C(C)=C(/F)[C]N | 18 ± 1 | 29 ± 1
CN/C(C)=C(\C)C(F)=C=N -> CNC(C)/C(C)=C(/F)C#N | -26 ± 1 | 35 ± 1
CN/C(C)=C(\C)C(F)=C=N -> C/N=C(C)/C(C)=C(/F)[C]N | 14 ± 1 | 50 ± 1
CN/C(C)=C(\C)C(F)=C=N -> CN/C(C)=C(\C)C1(F)C=N1 | 7 ± 1 | 60 ± 1
C/C(=N\N)C1=C(O)C(Cl)C1 -> C/C(NN)=C1\CC(Cl)C1=O | -3 ± 1 | 10 ± 1
C/C(=N\N)C1=C(O)C(Cl)C1 -> C=C(/C(O)=C/Cl)/C(C)=N/N | 0 ± 1 | 39 ± 1
C/C(=N\N)C1=C(O)C(Cl)C1 -> C/C(=N\N)C(=C=O)CCCl | -5 ± 1 | 80 ± 1